Lowest calculated barriers found (gas phase, no zero-point energy; products apart, ions in contact; ±0.6 kcal/mol)

# CC(C)C(CO)NCBr
  C=[NH+]C(CO)C(C)C.[Br-]   barrier 19.4 kcal/mol   ΔE = 6.7 kcal/mol  (dissociation)
  CC(C)=CCO.NCBr   barrier 80.9 kcal/mol   ΔE = 17.6 kcal/mol
  CC(C)/C=C\O.NCBr   barrier 82.4 kcal/mol   ΔE = 15.2 kcal/mol
  C=O.CC(C)CNCBr   barrier 100.4 kcal/mol   ΔE = 19.3 kcal/mol  (loss of formaldehyde)


# CC(=O)n1cccc1
  CC(=O)C1C=CC=N1   barrier 46.8 kcal/mol   ΔE = 21.2 kcal/mol  ([1,5] shift of a group)
  C1=CCN=C1.C=C=O   barrier 73.5 kcal/mol   ΔE = 49.5 kcal/mol  (loss of ketene)
  C=C=O.c1cc[nH]c1   barrier 83.7 kcal/mol   ΔE = 34.6 kcal/mol  (loss of ketene)
  CC1(O)C2=CC=CN21   barrier 86.4 kcal/mol   ΔE = 61.1 kcal/mol


# CCC(O)(O)CCC(=O)O
  CCC1(O)CCC(O)(O)O1   barrier 43.1 kcal/mol   ΔE = 8.0 kcal/mol
  CCC(=O)CCC(=O)O.O   barrier 47.1 kcal/mol   ΔE = 8.5 kcal/mol  (loss of water)
  CCC(O)(O)CC.O=C=O   barrier 78.5 kcal/mol   ΔE = -2.4 kcal/mol  (loss of carbon dioxide)
  CCC(O)(O)CC=C(O)O   barrier 80.7 kcal/mol   ΔE = 23.0 kcal/mol  ([1,3] hydrogen shift)
  CC.O=C(O)CCC(=O)O   barrier 82.6 kcal/mol   ΔE = 1.8 kcal/mol  (loss of ethane)